Calculated reactions, lowest barriers found (gas phase, electronic energies; reactants and products apart; closed-shell steps only; machine-learned potential)

reaction, barrier, reaction energy (kcal/mol)
CC(=O)C#CC(=O)/C=C\O >> CC(=O)/C=C1\O\C1=C\C=O  56.7 ± 0.4  21.2 ± 0.4
C/C=C(/CCl)C(N)(OC)ON >> C=C/C(CCl)=C(\N)OC.NO  52.0 ± 0.8  17.4 ± 0.8
C/C=C(/CCl)C(N)(OC)ON >> C/C=C(/CCl)C(=N)ON.CO  53.4 ± 0.8  9.4 ± 0.8
C/C=C(/CCl)C(N)(OC)ON >> C=O.CC/C(CCl)=C(\N)ON  55.1 ± 0.8  13.7 ± 0.8
C=C1CCC(N)/C1=C/O >> CC1=C(C=O)C(N)CC1  22.8 ± 0.7  -12.2 ± 0.6
CB1CC(C)O1.O=N/C(S)=C/F >> CB1C[C@H](C)O[C@@H](F)/C(S)=N\O1  12.1 ± 0.8  -44.2 ± 0.8
CB1CC(C)O1.O=N/C(S)=C/F >> CB1O[C@H](C)[C@H]1[C@H](F)/C(S)=N\O  38.3 ± 0.8  -37.6 ± 0.8
C[C@H]1N=C(N)/C(=C\O)[C@@H]1N >> C[C@H]1NC(=N)/C(=C\O)[C@@H]1N  53.9 ± 0.7  -5.6 ± 0.7
C[C@H]1N=C(N)/C(=C\O)[C@@H]1N >> CC1=NC(N)=C(CO)C1N  71.2 ± 0.7  6.7 ± 0.7
C[C@H]1N=C(N)/C(=C\O)[C@@H]1N >> C/C=N/C(N)=C1/[C@H](O)[C@@H]1N  77.7 ± 2.1  46.4 ± 0.7
C[C@H]1N=C(N)/C(=C\O)[C@@H]1N >> C[C@@H](N=C=N)[C@@H](N)/C=C/O  90.1 ± 0.7  24.1 ± 0.7
C=C=C(P)Cl.CC1=C(O)ON1O >> CC1(C/C=C(\P)Cl)C(=O)ON1O  17.8 ± 0.8  -71.0 ± 0.8
C=C=C(P)Cl.CC1=C(O)ON1O >> C=C(C(=P)Cl)[C@]1(O)ON(O)[C@H]1C  23.2 ± 0.9  -46.5 ± 0.8
C#CCF.CC(S)SCO >> C=C(CF)OCSC(C)S  49.1 ± 0.7  -30.8 ± 0.7
C#CCF.CC(S)SCO >> CC(S)SCO/C=C/CF  51.2 ± 0.7  -32.9 ± 0.7
C#CCF.CC(S)SCO >> C=C(CF)SC(C)SCO  60.0 ± 2.1  -37.9 ± 0.7
C=NC(C)(Cl)SNC >> CNS/C(C)=N/CCl  28.4 ± 0.6  -6.0 ± 0.6
C=NC(C)(Cl)SNC >> C=NC(=C)SNC.Cl  28.5 ± 0.6  18.9 ± 0.6
C=NC(C)(Cl)SNC >> C/N=C(/C)Cl.CN=S  40.7 ± 0.6  27.0 ± 2.1
CC/C=C/OCl.CONSC=O >> C/C=C/[C@H](OCl)[C@@H](O)SNOC  39.8 ± 0.8  -11.4 ± 0.8
CC/C=C/OCl.CONSC=O >> C/C=C\C(OCl)OCSNOC  44.2 ± 0.8  -2.9 ± 0.8
O=C1CC(S)CCN1 >> O[C@]12C[C@H](CCN1)S2  40.2 ± 0.6  27.0 ± 0.6
O=C1CC(S)CCN1 >> NCCC1CC(=O)S1  42.1 ± 0.6  18.5 ± 0.6
O=C1CC(S)CCN1 >> OC1=NCCC(S)C1  43.6 ± 0.6  9.6 ± 0.6
O=C1CC(S)CCN1 >> C=C(O)NCCC=S  51.1 ± 0.6  43.1 ± 0.6
O=C1CC(S)CCN1 >> OC1=CC(S)CCN1  67.1 ± 0.6  20.4 ± 0.6
O=C1CC(S)CCN1 >> O=C1CC=CCN1.S  71.7 ± 0.6  19.9 ± 0.6
O=C1CC(S)CCN1 >> C=CC(S)CC(=N)O  84.1 ± 0.6  28.5 ± 0.6
O=C1CC(S)CCN1 >> N=CCC(S)CC=O  87.9 ± 0.6  33.2 ± 0.6
C[C@H]1N=C2CON[C@@H]21 >> C=O.[C-]#[N+]C(C)C=N  29.8 ± 0.6  -29.1 ± 0.6
C=NC1(C)CS1.CSC1CNO1 >> C=N[C@](C)([S-])C[O+]1NC[C@H]1SC  50.4 ± 0.8  33.2 ± 0.8